Substituent effects on [R]c1ccccn1 with hydrogen bromide (addition), computed (gas phase, no zero-point energy; relative to separate molecules; lowest routes found; ±0.8 kcal/mol)

R = chloro: Br.Clc1ccccn1 → Cl[C@@H]1C=C[C@@H](Br)C=N1

| R | barrier (kcal/mol) | reaction energy (kcal/mol) |
|---|---|---|
| dimethylphosphino | 40 | 12 |
| dihydroxyboryl | 40 | 16 |
| chloromethyl | 41 | 14 |
| difluoromethyl | 41 | 13 |
| trifluoromethyl | 41 | 12 |
| carbamoyl | 42 | 17 |
| bromo | 44 | 14 |
| acetoxy | 44 | 15 |
| chloro | 44 | 16 |
| methoxy | 48 | 22 |